Calculated barriers (gas phase, no zero-point energy)

{
  "reactant": "C=NC1(CC)CN1C",
  "reactions_kcal_mol": [
    {
      "product": "C=NC/C(CC)=N\\C",
      "barrier": 30.3,
      "error": 0.6
    },
    {
      "product": "C=N[C-](CC)[N+](=C)C",
      "barrier": 41.0,
      "error": 0.6,
      "type": "ring opening"
    },
    {
      "product": "CCC(/C=N\\C)=N/C",
      "barrier": 46.4,
      "error": 0.6
    },
    {
      "product": "C=NC/C(CC)=N/C",
      "barrier": 46.7,
      "error": 0.6
    },
    {
      "product": "C/N=C1/CN1C.C=C",
      "barrier": 63.2,
      "error": 0.6,
      "type": "loss of ethylene"
    }
  ]
}

* * *

{
  "reactant": "C#CN(C)/C=C/SC",
  "reactions_kcal_mol": [
    {
      "product": "CSC1C=[C-][N+](C)=C1",
      "barrier": 38.3,
      "error": 0.6,
      "type": "ring closure (ring of 5)"
    }
  ]
}

* * *

{
  "reactant": "CCCCC(=S)C(NC)PC",
  "reactions_kcal_mol": [
    {
      "product": "CCCC[C@]1(S)[C@@H](NC)P1C",
      "barrier": 40.6,
      "error": 0.8
    },
    {
      "product": "CCCCC(=S)/C=P/C.CN",
      "barrier": 50.8,
      "error": 0.8,
      "type": "loss of methylamine"
    },
    {
      "product": "CCCC/C(S)=C(\\NC)PC",
      "barrier": 58.2,
      "error": 0.8,
      "type": "[1,3] hydrogen shift"
    },
    {
      "product": "C=C.CCC(=S)C(NC)PC",
      "barrier": 102.3,
      "error": 2.2,
      "type": "loss of ethylene"
    }
  ]
}